Easiest reactions found, calculated (electronic energies, gas phase; products in contact; ±0.03 eV)

product, reaction energy, barrier (eV)

COCOC(=[NH2+])COC
CO/C=C(/N)OC[OH+]C	1.56	2.24  ([1,5] hydrogen shift)
C[NH2+]C1(COC)OCO1	0.88	3.93
C=[O+]C.COC.N=C=O	1.80	4.66